Computed barriers and reaction energies (gas phase, no zero-point energy; reactants and products apart; machine-learned potential, ±0.5 kcal/mol)

reactant: C(#[N:1])[OH:2].C[P:3](C)C
product: C[PH:3](C)(C)[N:1]=C=[O:2]
bonds: broken O2-H4; formed N1-P3, H4-P3
reaction energy: -16.3 kcal/mol
barrier: -6.1 kcal/mol

reactant: C[P:3](C)[CH3:2].N#C[OH:1]
product: C[P:3](C)[O:1]C#N.[CH4:2]
bonds: broken O1-H4, C2-P3; formed O1-P3, H4-C2
reaction energy: -12.2 kcal/mol
barrier: 49.3 kcal/mol

reactant: C(#[N:1])[OH:2].C[P:4](C)[CH3:3]
product: C[P:4](C)([N:1]=C=[O:2])=[CH2:3].[H:5][H:6]
bonds: broken O2-H5, C3-H6; formed N1-P4, H5-H6
reaction energy: +0.9 kcal/mol
barrier: 74.8 kcal/mol